Easiest reactions found, calculated (electronic energies, gas phase; relative to separate molecules; products apart, ions in contact; closed-shell steps only; machine-learned potential)

reaction, reaction energy, barrier (kcal/mol)
C/C(=C\C1=CC1=O)CN>>C=C(/C=C1\CC1=O)CN  +11.7 ± 0.6  49.0 ± 0.7
C/C(=C\C1=CC1=O)CN>>CC1(CC2=CC2=O)CN1  +14.3 ± 0.6  65.4 ± 0.6
C/C(=C\C1=CC1=O)CN>>CC1(/C=C2\CC2=O)CN1  +22.0 ± 0.6  82.0 ± 0.6
C/C(=C\C1=CC1=O)CN>>CC(=C/N)/C=C1/CC1=O  +2.7 ± 0.6  89.4 ± 0.6
CCC(=C=NO)C(N)P>>CC[C@@](O)(C#N)[C@H](N)P  -58.4 ± 0.6  28.4 ± 2.1
CCC(=C=NO)C(N)P>>CCC#CNO.N=CP  +38.0 ± 0.6  50.7 ± 0.7
C/C=C/[C@@]1(C)O[C@H]1N>>C/C=C/C(C)(O)C=N  -9.9 ± 0.6  34.8 ± 0.6
C/C=C/[C@@]1(C)O[C@H]1N>>CC/C=C(/C)OC=N  -9.6 ± 0.6  39.1 ± 0.6
C/C=C/[C@@]1(C)O[C@H]1N>>C/C=C/C(=O)C(C)N  -18.2 ± 0.6  43.8 ± 0.6
C/C=C/[C@@]1(C)O[C@H]1N>>C/C(C=O)=C/C(C)N  -13.4 ± 0.6  51.1 ± 0.6
C/C=C/[C@@]1(C)O[C@H]1N>>C/C=C/C(C)C(N)=O  -34.1 ± 0.6  54.7 ± 2.1
C/C=C/[C@@]1(C)O[C@H]1N>>C=C(/C=C/C)C(N)O  -7.8 ± 0.6  58.8 ± 0.6
C/C=C/[C@@]1(C)O[C@H]1N>>C=C/C=C(/C)C(N)O  -7.3 ± 0.6  67.4 ± 0.6
C/C=C/[C@@]1(C)O[C@H]1N>>CC=C=C(C)C(N)O  +4.0 ± 0.6  69.1 ± 0.6
C/C=C/[C@@]1(C)O[C@H]1N>>C=C/C=C(\C)C(N)O  -8.2 ± 0.6  72.1 ± 0.6
CC1=C[C@@H](C)N[C@@H](C#N)C1>>C=C(C)/C=C/C.N#CC=N  +36.9 ± 0.7  56.6 ± 0.7
CC1=C[C@@H](C)N[C@@H](C#N)C1>>C=C(C)[C@H]1N=C=CN[C@@H]1C  +59.5 ± 0.7  70.7 ± 0.7
C=C(CF)C(CC)CC>>CC[C@@H]1[C@@H](C)[C@]1(C)CF  +2.4 ± 0.6  78.0 ± 2.1
C=C(CF)C(CC)CC>>CCC(CC)[C@@H]1C[C@@H]1F  +7.8 ± 0.6  80.6 ± 0.6
COC1NCOC1=O>>C=NC(OC)C(=O)O  +6.2 ± 0.6  34.6 ± 0.6
COC1NCOC1=O>>C=O.OC1=CNCO1  +38.6 ± 0.6  68.2 ± 0.6
COC1NCOC1=O>>COC(C=O)NC=O  +1.4 ± 0.6  78.7 ± 0.6
N#CC(=O)SN1NO1.N/C=C\OCCl>>N#CC(=O)SN=O.N[C@@H]1N[C@@H]1OCCl  -49.4 ± 1.0  12.1 ± 1.0
N#CC(=O)SN1NO1.N/C=C\OCCl>>N=CC(OCCl)C(=N)C(=O)SN1NO1  -17.9 ± 1.0  26.3 ± 1.0
C=C1NCC(F)C1=O>>CC1=NCC(F)C1=O  -6.9 ± 0.6  67.7 ± 0.6
C=C1NCC(F)C1=O>>C=C1[NH2+]CC(F)=C1[O-]  +47.4 ± 0.6  68.7 ± 0.6
C=C1NCC(F)C1=O>>C=NC(=C)C(=O)CF  +17.1 ± 0.6  73.4 ± 0.6
C=C1NCC(F)C1=O>>C=C(C=O)N/C=C/F  +15.2 ± 0.6  76.2 ± 0.6
C=C1NCC(F)C1=O>>C=C1NCO/C1=C\F  +19.7 ± 0.6  76.4 ± 2.1
C=C1NCC(F)C1=O>>C=C1NCC(F)=C1O  +7.7 ± 0.6  84.9 ± 0.6
CN1CCN1C(C)(C)S>>C=NC.C=NC(C)(C)S  -0.9 ± 0.6  44.8 ± 2.1
C/N=C1\CC1=O.CN=C=C(F)Cl>>C=NC1(N(C)/C=C(\F)Cl)CC1=O  -42.9 ± 0.9  23.7 ± 0.9
C/N=C1\CC1=O.CN=C=C(F)Cl>>C/N=C(\OC1=CC/1=N\C)C(F)Cl  -32.5 ± 0.8  27.2 ± 0.9
C/N=C1\CC1=O.CN=C=C(F)Cl>>C/N=C1/OC2=C(C2)N(C)C1(F)Cl  -31.0 ± 0.8  35.6 ± 0.9
CO[C@@](N)([O-])/C=C/[C@H]1CO1>>CO.N=C([O-])/C=C/C1CO1  -19.5 ± 0.7  8.9 ± 0.7
CC1N=CN1C.O=NC(=O)N1NO1>>CC1=NC(N(O)C(=O)N2NO2)N1C  -47.3 ± 2.2  23.8 ± 2.2
CC1N=CN1C.O=NC(=O)N1NO1>>CN1C=NC1(C)O/N=C(\O)N1NO1  -38.3 ± 2.2  43.1 ± 2.2